Isomers, calculated energies in kJ/mol (gas phase, electronic energies; best shapes found; from a machine-learned potential)

| isomer | energy |
|---|---|
| CC[C@@H](S[SiH2]N)[C@H](C)O | 0 |
| CC[C@@H]([SiH2]SN)[C@H](C)O | 141 ± 3 |
| CC[C@@H]([SiH-]S[NH3+])[C@H](C)O | 330 ± 3 |

| isomer | energy |
|---|---|
| CCC1=C(F)CCC1C | 0 |
| CC[C@]12[C@H](C)C[C@H]1[C@H]2F | 127 ± 3 |
| CC[C@@]12[C@H](C)C[C@@H]1[C@@H]2F | 131 ± 3 |

| isomer | energy |
|---|---|
| O[SiH]1C=COC1=C=S | 0 |
| S=C=C1OC=C[SiH2]O1 | 115 ± 2 |
| S=C[C@@]12OC=C[Si@@H]1O2 | 126 ± 2 |
| O=CC1[SiH2][O+]=C=C1[S-] | 235 ± 2 |
| O=C1OC(C=[SiH2])C1=S | 238 ± 2 |
| [S+]#CC1OC=C[SiH-]O1 | 265 ± 9 |

| isomer | energy |
|---|---|
| COC/C(O)=C/SC | 0 |
| CO/C(=C\SC)CO | 15 ± 2 |
| COC1(CSC)CO1 | 46 ± 2 |